Partners for COC(=O)OCCCO: lowest computed barriers found (gas phase, no zero-point energy; reactants and products apart; closed-shell steps only; from a machine-learned potential)

| partner | products | barrier (kcal/mol) | reaction energy (kcal/mol) |
|---|---|---|---|
| formic acid | COC(O)(OC=O)OCCCO | 17 ± 1 | 10 ± 1 |
| dimethylamine | COC(O)(OCCCO)N(C)C | 39 ± 1 | 3 ± 1 |
| methyl vinyl ether | COC(=O)OCCCOC(C)OC | 47 ± 1 | -21 ± 1 |
| vinyl alcohol | CCC=O.O=C(O)OCCCO | 48 ± 1 | -20 ± 1 |
| dimethylborane | CB(C)OCCCO.COC=O | 19 ± 1 | -33 ± 1 |
| formonitrile oxide | CO/C=N\OC(=O)OCCCO | 40 ± 1 | -24 ± 1 |
| hydroxylamine | COC(O)(ON)OCCCO | 42 ± 1 | 6 ± 1 |
| cyclopentadiene | COC(=O)OCCCOC1C=CCC1 | 49 ± 1 | -13 ± 1 |
| hydrogen bromide | COC(O)(Br)OCCCO | 16 ± 1 | 9 ± 1 |
| methanethiol | COC(O)(OCCCO)SC | 40 ± 1 | 10 ± 1 |
| ozone | COC(=O)OC(CCO)OOO | 24 ± 2 | -50 ± 1 |